Calculated reactions, lowest barriers found (gas phase, no zero-point energy; products apart; closed-shell steps only)

**CSC(=O)C(=N)N(C)C**

| product | barrier (kJ/mol) | reaction energy (kJ/mol) |
|---|---|---|
| CSC1(O)N=C1N(C)C | 243 ± 3 | 150 ± 3 |
| CN(C)C#N.CS.[C-]#[O+] | 255 ± 3 | 114 ± 3 |
| CC(=O)SC(=N)N(C)C | 350 ± 9 | 0 ± 3 |